Isomers, calculated energies in kJ/mol (gas phase, no zero-point energy; best shapes found; ±3 kJ/mol)

| isomer | energy |
|---|---|
| CC/C([NH+]=S)=C(/N)[S-] | 0 |
| CCC1(NS)SC1=N | 78 |
| CC/C(=[NH+]\S)C(=N)[S-] | 89 |
| CC/C(NS)=C1/NS1 | 195 |
| CCC1=C([S-])N[SH+]N1 | 226 |

| isomer | energy |
|---|---|
| CC#CC#C/C(F)=C/CC | 0 |
| CC#CC=C=C(F)C1CC1 | 60 |
| CC#CC1=C2[C@H](CC)[C@@]12F | 164 |